Computed reactant, transition state and product (gas phase, electronic energies; machine-learned potential, ±2 kJ/mol)

O=C(F)[C@]12O[C@@H]1S2 → O=CC(=S)C(=O)F

Reactant (Å):
O 0.114 1.968 1.069
C 0.304 0.808 0.948
F 0.464 -0.011 1.991
C 0.386 0.065 -0.313
O 0.686 -1.339 -0.471
C -0.544 -0.799 -0.944
S 0.056 0.505 -2.017
H -1.524 -1.150 -0.678

Transition state (Å), 19 kJ/mol above it:
O 0.473 2.042 1.103
C 0.355 0.877 0.948
F 0.347 0.010 1.958
C 0.161 0.206 -0.342
O 0.653 -1.411 -0.457
C -0.525 -0.915 -0.812
S -0.008 0.584 -2.001
H -1.513 -1.347 -0.814

Product (Å), at -199 kJ/mol:
O 1.437 1.426 0.882
C 0.389 0.899 0.783
F -0.445 0.743 1.818
C -0.215 0.323 -0.462
O 0.394 -1.847 0.254
C -0.136 -1.169 -0.588
S -0.893 1.243 -1.599
H -0.590 -1.572 -1.506

Changing bonds at start, saddle and product (Å; atoms numbered as listed): C4–O5 1.44, 1.69, 2.37; C6–S7 1.79, 1.98, 2.72


C/C(=C/N=O)CBr → CC(/C=N\O)=C\Br ([1,5] hydrogen shift)

Reactant (Å):
C -0.886 -1.319 0.409
C -0.097 -0.149 -0.096
C -0.254 0.247 -1.373
N 0.339 1.383 -1.998
O 1.482 1.631 -1.655
C 0.821 0.524 0.869
Br -0.113 1.011 2.520
H -1.594 -1.007 1.174
H -1.428 -1.803 -0.400
H -0.215 -2.046 0.870
H -0.993 -0.222 -2.008
H 1.617 -0.146 1.180
H 1.247 1.442 0.494

Transition state (Å), 78 kJ/mol above it:
C -1.228 -1.032 0.476
C -0.013 -0.332 -0.038
C 0.085 -0.087 -1.423
N 0.559 1.071 -1.896
O 1.320 1.777 -1.144
C 0.892 0.350 0.812
Br 0.456 0.495 2.670
H -1.920 -0.309 0.909
H -1.736 -1.559 -0.328
H -0.960 -1.729 1.268
H -0.525 -0.631 -2.127
H 1.948 0.125 0.709
H 1.046 1.403 0.098

Product (Å), at -47 kJ/mol:
C -1.420 -0.682 0.480
C -0.014 -0.333 0.107
C 0.245 -0.149 -1.342
N 0.714 0.884 -1.939
O 1.048 1.969 -1.156
C 1.012 -0.212 0.955
Br 0.882 -0.429 2.819
H -2.089 0.146 0.248
H -1.754 -1.541 -0.102
H -1.506 -0.918 1.537
H -0.034 -0.953 -2.013
H 2.018 0.002 0.627
H 0.824 1.761 -0.236

Bond lengths, start to saddle to product (Å; atoms in order): C6–H13 1.08, 1.28, 2.31; O5–H13 2.17, 1.33, 0.97